Calculated reaction path (gas phase, electronic energies; ±0.6 kcal/mol)

FSC1COCC1=S → F[SH+]C1=C([S-])COC1 ([1,2] hydrogen shift)

Start (Å)
F -1.2 -1.2 1.9
S -1.5 -1.8 0.5
C -0.6 -0.6 -0.5
C -0.9 0.9 -0.3
O -0.0 1.4 0.7
C 1.2 0.8 0.4
C 0.9 -0.6 -0.2
S 2.0 -1.8 -0.5
H -0.8 -0.9 -1.5
H -1.9 1.0 0.1
H -0.8 1.4 -1.2
H 1.8 1.3 -0.4
H 1.8 0.7 1.3

Saddle point (Å), 47 kcal/mol above the start
F -1.8 -1.9 1.7
S -1.5 -1.7 0.1
C -0.5 -0.4 -0.2
C -0.9 1.0 -0.1
O 0.2 1.7 0.5
C 1.4 1.0 0.1
C 1.0 -0.5 -0.2
S 2.0 -1.7 -0.4
H -0.5 -1.7 -1.0
H -1.8 1.1 0.6
H -1.1 1.4 -1.1
H 1.7 1.4 -0.9
H 2.1 1.1 0.8

Product (Å), +15 kcal/mol from the start
F -1.6 -2.5 1.2
S -1.4 -1.7 -0.3
C -0.5 -0.3 -0.1
C -1.0 1.1 0.1
O 0.2 1.8 0.5
C 1.3 1.1 -0.0
C 0.9 -0.3 -0.1
S 1.9 -1.7 -0.3
H -0.3 -2.4 -0.6
H -1.7 1.3 0.8
H -1.3 1.6 -0.9
H 1.6 1.5 -1.0
H 2.2 1.2 0.7

Bond lengths, start to saddle to product (Å; atoms in order): C3-H9 1.09, 1.54, 2.16; S2-H9 2.28, 1.49, 1.38